Calculated barriers (gas phase, no zero-point energy; closed-shell steps only)

# CC#CC(=O)NC1=CN1

| product | barrier (kcal/mol) |
|---|---|
| CC#Cc1[nH+]c([NH-])co1 | 10.8 ± 0.6 |
| CC#CC(=O)N[C]C=N | 15.8 ± 0.6 |
| CC#C/C(O)=[NH+]/[CH-]C#N | 50.4 ± 2.1 |

* * *

# C/C(=C/S)C(Cl)(C=O)CO

| product | barrier (kcal/mol) |
|---|---|
| C/C(C=S)=C(/C=O)CO.Cl | 25.8 ± 0.7 |
| CC1=CS[C@@H](O)[C@@]1(Cl)CO | 28.1 ± 0.7 |
| C/C(CS)=C(\Cl)C=O.C=O | 49.3 ± 0.7 |
| C/C(C=S)=C(/Cl)CO.C=O | 56.6 ± 0.7 |
| C[C@@]1(C=S)OC[C@@]1(Cl)CO | 64.1 ± 2.1 |

* * *

# C/C=C/C1ON(C)/C1=N\CS

| product | barrier (kcal/mol) |
|---|---|
| C/C=C/C=O.CN=C=NCS | 43.3 ± 2.1 |